Computed activation energies (electronic energies, gas phase; relative to the pair in contact)

COCC[C:1](=O)F.N#[C-:2] → COCC[C:1]([O-])(F)[C:2]#N (addition): formed C1–C2; Ea = 2.3 ± 0.6 kcal/mol

COC[CH2:1]C(=O)F.N#[C-:2] → COC/[CH:1]=C(\[O-])F.N#[CH:2] (hydrogen transfer between molecules): broken C1–H3; formed H3–C2; Ea = 7.1 ± 0.6 kcal/mol

N#[C-:3].O=C(F)CC[O:1][CH3:2] → N#[C:3][CH3:2].O=C(F)CC[O-:1] (substitution at carbon): broken O1–C2; formed C2–C3; Ea = 30.4 ± 0.7 kcal/mol

COCCC(F)=[O:1].N#[C-:2] → COCC[C-](F)[O:1][C:2]#N (addition): formed O1–C2; Ea = 62.6 ± 0.7 kcal/mol

* * *

C=CCC[C:1](=O)F.N#[C-:2] → C=CCC[C:1]([O-])(F)[C:2]#N (addition): formed C1–C2; Ea = 7.8 ± 0.6 kcal/mol

C=CC[CH2:1]C(=O)F.N#[C-:2] → C=CC/[CH:1]=C(/[O-])F.N#[CH:2] (hydrogen transfer between molecules): broken C1–H3; formed H3–C2; Ea = 14.8 ± 0.6 kcal/mol

C=C[CH2:1]CC(=O)F.N#[C-:2] → N#[CH:2].[CH2-]/C=[CH:1]\CC(=O)F (hydrogen transfer between molecules): broken C1–H3; formed H3–C2; Ea = 24.3 ± 0.7 kcal/mol

C=[CH:1]CCC(=O)F.N#[C-:2] → [CH2-][CH:1](CCC(=O)F)[C:2]#N (addition): formed C1–C2; Ea = 29.1 ± 0.6 kcal/mol

N#[C-:2].O=C(F)CCC=[CH2:1] → N#[C:2][CH2:1][CH-]CCC(=O)F (addition): formed C1–C2; Ea = 29.2 ± 0.6 kcal/mol

* * *

C#CC[CH2:1]C(=O)F.C[S-:2] → C#CC/[CH:1]=C(\[O-])F.C[SH:2] (hydrogen transfer between molecules): broken C1–H3; formed H3–S2; Ea = 10.3 ± 0.7 kcal/mol

C#[C:1]CCC(=O)F.C[S-:2] → [CH-]=[C:1](CCC(=O)F)[S:2]C (addition): formed C1–S2; Ea = 18.7 ± 0.6 kcal/mol

C[S-:2].O=C(F)CCC#[CH:1] → C[S:2]/[CH:1]=[C-]\CCC(=O)F (addition): formed C1–S2; Ea = 19.6 ± 0.6 kcal/mol

* * *

C=C[O-:2].CC(C)(C)[CH2:1]C(=O)F → C=C[OH:2].CC(C)(C)/[CH:1]=C(\[O-])F (hydrogen transfer between molecules): broken C1–H3; formed H3–O2; Ea = 7.2 ± 0.8 kcal/mol

C=C[O-:4].CC(C)(C)[CH2:1][C:2](=O)[F:3] → C=C[O:4][CH2:1]C(C)(C)C.[F-:3].[O+]#[C-:2] (loss of fluoride): broken C1–C2, C2–F3; formed C1–O4; Ea = 59.8 ± 0.8 kcal/mol

CC(C)(C)[CH2:1]C(F)=[O:2].[O-][CH:4]=[CH2:3] → CC(C)(C)/[CH:1]=C(\F)[O:2][CH2:3][CH2:4][O-] (addition): broken C1–H5; formed O2–C3, H5–C4; Ea = 71.6 ± 0.8 kcal/mol

* * *

C=C(C)C[C:1](=O)[F:2].C[C+:3](C)C → C=C(C)C[C:1]#[O+].C[C:3](C)(C)[F:2] (halogen transfer): broken C1–F2; formed F2–C3; Ea = 3.3 ± 0.8 kcal/mol

* * *

O=C(F)[CH2:1]C1CCC1.[Cl-:2] → [ClH:2].[O-]/C(F)=[CH:1]\C1CCC1 (hydrogen transfer between molecules): broken C1–H3; formed H3–Cl2; Ea = 34.7 ± 0.6 kcal/mol

O=[C:1](C[CH:3]1CC[CH2:4]1)[F:2].[Cl-:5] → O=[C:1]1C[CH:3]([Cl:5])CC[CH2:4]1.[F-:2] (exchange): broken C1–F2, C3–C4; formed C1–C4, C3–Cl5; Ea = 63.9 ± 0.6 kcal/mol

O=[C:2]([CH2:1]C1CCC1)[F:3].[Cl-:4] → C1CC([CH2:1][Cl:4])C1.[F-:3].[O+]#[C-:2] (loss of fluoride): broken C1–C2, C2–F3; formed C1–Cl4; Ea = 65.0 ± 0.6 kcal/mol

O=C(F)C[CH:1]1CC[CH2:2]1.[Cl-:3] → O=C(F)C[CH-:1]CC[CH2:2][Cl:3] (two become one): broken C1–C2; formed C2–Cl3; Ea = 80.3 ± 2.1 kcal/mol